Calculated reactions (gas phase, no zero-point energy; relative to separate molecules; ±4 kJ/mol)

reaction, barrier (kJ/mol)
BC(C)/N=C/F.CB(C)CCS >> B[C@@H](C)N(B(C)CCS)[C@H](C)F  98
CC(Cl)P(C)S.O=NCCOP >> CC(Cl)P(C)SN=O.CCOP  198
N[C@@]12C[C@@H]1CS2.S=C1N2CC12S >> [NH2+]=C1C[C@H]([C@@]2(S)CN=C2[S-])CS1  58